Calculated relative energies of isomers, kJ/mol (gas phase, no zero-point energy; best shapes found; from a machine-learned potential, ±3 kJ/mol)

O=C1CCC(Cl)=C(Cl)O1  0
O=C(Cl)C1(C(=O)Cl)CC1  17
O=C(Cl)C1(Cl)CCC1=O  44
O=C=C(Cl)C(=O)CCCl  64

C[C@@]12CC[C@@](S)(C1)C(=S)O2  0
CC1=CC(S)(C(=O)S)CC1  18
CC1=CCC(S)(C(=O)S)C1  24
C=C1CCC(S)(C(=O)S)C1  36
CC1=CCC(S)(C(O)=S)C1  42
C=C1CCC(S)(C(O)=S)C1  45
CCC1(C)CC(=S)C(=S)O1  50
CC1(C)CCC(=S)C(=S)O1  68
C[C@@]12CC[C@]3(C1)S[C@@]3(S)O2  176
CC1(O[C]S)CCC(=S)C1  226